Ring closure (ring of 4), calculated barrier and reaction energy (electronic energies, gas phase; closed-shell steps only)

(barrier, reaction energy; kcal/mol)
N#C/C=C/C(=O)CF | N#CC1C=C(CF)O1 | 55.9 ± 0.6 | 30.8 ± 0.6
CC(C)/C=C/C(=O)CC(F)(F)F | CC(C)C1C=C(CC(F)(F)F)O1 | 48.5 ± 0.8 | 23.2 ± 0.8
C=C(/C(C)=C\C)C(CC)NC | CC[C@@H](NC)C1=C(C)[C@@H](C)C1 | 45.0 ± 0.8 | 2.6 ± 0.8
O=CC1=CCC(F)=C1 | FC1=CC2=COC2C1 | 62.8 ± 0.6 | 44.7 ± 0.6
C=C1COCB/C1=C\Cl | ClC1CC2=C1BCOC2 | 35.6 ± 0.6 | 6.5 ± 0.6
C=CC(=O)CCOC | COCCC1=CCO1 | 55.5 ± 0.3 | 26.9 ± 0.3
CC(=O)/C=C\NC(C)=O | CC(=O)NC1C=C(C)O1 | 56.6 ± 0.6 | 32.8 ± 0.6
CP(C)/C=C/C(=O)COC(F)(F)F | CP(C)C1C=C(COC(F)(F)F)O1 | 50.4 ± 0.9 | 26.8 ± 0.9
CC(=O)C(=C=O)C1CC1 | CC1=C(C2CC2)C(=O)O1 | 16.1 ± 0.4 | 11.8 ± 0.4
C/N=C(C)\N=C1/CCCS1 | CC1=NC2(CCCS2)N1C | 49.3 ± 0.7 | 12.2 ± 0.7